Calculated relative energies of isomers, kcal/mol (electronic energies, gas phase; best shapes found; from a machine-learned potential)

C=C(C)/C=C1/SC1C  0.0
C=C(C)C#CC(C)S  11.9 ± 0.6
CC(C)=C=C1SC1C  14.4 ± 0.6
CC(C)=C=C1CC1S  28.8 ± 0.6

---

N=C/C=C\CC=O  0.0
N=CC/C=C\C=O  0.1 ± 0.6
C1=C[C@H]2N[C@@H](C1)O2  14.1 ± 0.5

---

COC(=O)CCCN  0.0
C=CC(OC)OCN  37.3 ± 0.6
COC1(OCN)CC1  42.2 ± 0.6

---

CO[C@H]1CO[Si@H](O)CN1  0.0
CO[C@H]1NC[Si@H](O)[C@@H]1O  31.6 ± 0.6
COC(C=O)NC[SiH2]O  44.2 ± 0.6
CO/C(=C/O)NC[SiH2]O  50.0 ± 0.6

---

C[C@@]1(CN)S[C@]1(C)N  0.0
C/C(=C/N)C(C)(N)S  3.0 ± 0.6
C=C(CN)C(C)(N)S  11.1 ± 0.6
CC(=[NH2+])C(C)([S-])CN  11.3 ± 0.6
C/C(N)=C(\C)C[NH2+][S-]  22.1 ± 0.6

---

O=C1CCC=CCC1  0.0
C[C@]12C=C[C@H](CC1)O2  10.6 ± 0.3
C=CC1CCC(=C)O1  17.7 ± 0.3
C=C=CCCC(C)=O  26.8 ± 0.3
C=C=CCCC(=C)O  38.6 ± 0.3
C#CCCC(O)C=C  44.4 ± 0.3
C[C@H]1CC2=CC[C@@H]1O2  56.0 ± 0.3

---

O=C1CSC1CF  0.0
CSC(=C=O)CF  6.4 ± 0.5
C=C(O)C(=S)CF  6.7 ± 0.5
OC1=C(CF)SC1  12.9 ± 0.5

---

C[C@]1(CN)CO[C@H](F)C1  0.0
CC(/C=C/F)(CN)CO  21.1 ± 0.6
NC[C@]1(CO)C[C@H]1CF  24.0 ± 0.6
C[C@]1(CO)CN[C@H]1CF  25.6 ± 0.6
C[C@]1(CN)CO[C@H]1CF  29.5 ± 0.6

---

C=CN1C=NOC(CC)=C1C  0.0
C=CN(C#[NH+])/C(C)=C(\[O-])CC  12.9 ± 0.8
C=CN1[C]NOC(CC)=C1C  27.2 ± 0.8

---

CC(N)(O)PC=N  0.0
CC(=O)NNCP  7.0 ± 0.5
CC1(O)NNCP1  13.5 ± 0.5
C/C(O)=N/NCP  14.1 ± 0.5
CC(=O)PCNN  20.3 ± 0.5
C=NNC(C)(O)P  27.0 ± 0.5
CC1(O)[NH2+]N[CH-]P1  80.8 ± 0.5